Computed activation energies (gas phase, electronic energies; relative to separate molecules; closed-shell steps only)

FC[CH2:1]F.[O+](=[O:2])[O-:3] → FC[CH:1](F)[O:2]O[OH:3] (addition): broken C1-H4; formed C1-O2, H4-O3; barrier 1.19 ± 0.09 eV

CP(C)CC(=O)O[C:1](C)=[O:2].[PH3:3] → CP(C)CC(=O)O[C:1](C)([OH:2])[PH2:3] (addition): broken P3-H4; formed C1-P3, O2-H4; barrier 2.52 ± 0.03 eV

CC(=O)[O:2][C:1](=O)CP(C)C.[PH3:3] → CC(=O)[O:2][PH2:3].CP(C)C[CH:1]=O (exchange): broken C1-O2, P3-H4; formed C1-H4, O2-P3; barrier 2.88 ± 0.03 eV

CP(C)CC(=O)[O:1][C:2](C)=O.[PH3:3] → CP(C)CC(=O)[O:1][PH2:3].C[CH:2]=O (exchange): broken O1-C2, P3-H4; formed O1-P3, C2-H4; barrier 2.92 ± 0.03 eV

CC(=O)O[C:1](CP(C)C)=[O:2].[PH3:3] → CC(=O)O[CH:1](CP(C)C)[O:2][PH2:3] (addition): broken P3-H4; formed C1-H4, O2-P3; barrier 3.09 ± 0.03 eV